Loss of methanethiol: 6 computed examples (gas phase, electronic energies; products apart; closed-shell steps only; machine-learned potential, ±0.02 eV)

reaction energy in eV
CSC(C)(C)NO → CC(C)=[NH+][O-].CS: 0.81
CSC(C)(C)NO → CC(C)=NO.CS: 0.34
CNC(O)(CS)OC → CNC(=O)OC.CS: -0.40
C=CC#CC(=C)SC → C=C=C=C=C=C.CS: 2.13
C=C(P)C(S)OC → C=C(P)C=O.CS: 0.08
CC(O)CS → CC=O.CS: 0.71